Easiest reactions found, calculated (electronic energies, gas phase; products apart; closed-shell steps only; machine-learned potential)

**CC(=S)OCc1ccc(F)cc1**
- C=C1C=CC(F)=CC1SC(C)=O: Ea = 41.1 ± 0.9 kcal/mol, energy change +16.6 ± 0.9 kcal/mol
- CC=S.O=Cc1ccc(F)cc1: Ea = 65.6 ± 0.8 kcal/mol, energy change +19.1 ± 0.8 kcal/mol
- C=C=S.OCc1ccc(F)cc1: Ea = 79.4 ± 0.8 kcal/mol, energy change +35.6 ± 0.8 kcal/mol
- C[C@@]12OCC3=C[C@@H]1C(F)=C[C@H]3S2: Ea = 81.1 ± 0.9 kcal/mol, energy change +77.6 ± 0.9 kcal/mol
**C#CCOC(=S)CC(C)=O**
- C=C=CSC(=O)CC(C)=O: Ea = 33.6 ± 0.7 kcal/mol, energy change -14.9 ± 0.7 kcal/mol
- CC1(O)C=C=COC(=S)C1: Ea = 55.8 ± 0.7 kcal/mol, energy change +7.9 ± 0.7 kcal/mol
- C=C=COC(=S)CC(C)=O: Ea = 64.0 ± 0.7 kcal/mol, energy change +0.9 ± 0.7 kcal/mol
- C#CCO.CC(=O)C=C=S: Ea = 68.1 ± 0.7 kcal/mol, energy change +27.6 ± 0.7 kcal/mol
- C#CCOC(=S)CC(=C)O: Ea = 69.6 ± 0.7 kcal/mol, energy change +10.0 ± 0.7 kcal/mol
- C#C/C=[O+]\C([S-])CC(C)=O: Ea = 74.5 ± 0.7 kcal/mol, energy change +58.3 ± 2.1 kcal/mol
**CC(=S)OCCF**
- CC(=O)SCCF: Ea = 49.5 ± 0.5 kcal/mol, energy change -13.2 ± 0.5 kcal/mol
- C=CF.CC(=O)S: Ea = 51.8 ± 0.5 kcal/mol, energy change +12.3 ± 0.5 kcal/mol
- C=COC(C)=S.F: Ea = 67.4 ± 0.5 kcal/mol, energy change +12.6 ± 0.5 kcal/mol
- C=CF.CC(O)=S: Ea = 72.6 ± 0.5 kcal/mol, energy change +14.2 ± 0.5 kcal/mol
- CC=S.O=CCF: Ea = 75.4 ± 0.5 kcal/mol, energy change +25.5 ± 0.5 kcal/mol
- C=C=S.OCCF: Ea = 79.7 ± 0.5 kcal/mol, energy change +34.0 ± 0.5 kcal/mol
**CC(C)(C)CC(=S)OCCCl**
- C=CCl.CC(C)(C)CC(=O)S: Ea = 50.2 ± 0.8 kcal/mol, energy change +14.0 ± 0.8 kcal/mol
- C=C(C)C.C=C(S)OCCCl: Ea = 59.5 ± 0.8 kcal/mol, energy change +41.5 ± 0.8 kcal/mol
- C=CCl.CC(C)(C)CC(O)=S: Ea = 72.6 ± 0.8 kcal/mol, energy change +16.4 ± 0.8 kcal/mol
- C=COC(=S)CC(C)(C)C.Cl: Ea = 75.0 ± 0.8 kcal/mol, energy change +19.0 ± 0.8 kcal/mol
- CC(C)(C)C=C=S.OCCCl: Ea = 78.2 ± 0.8 kcal/mol, energy change +32.2 ± 0.8 kcal/mol
**CC(=S)OCS(C)(=O)=O**
- C=C(S)OCS(C)(=O)=O: Ea = 55.9 ± 0.6 kcal/mol, energy change +16.4 ± 0.6 kcal/mol
- C=S1(=O)COC(C)(S)O1: Ea = 57.7 ± 0.7 kcal/mol, energy change +47.2 ± 0.6 kcal/mol
- CC(=O)SS1(C)(=O)CO1: Ea = 67.2 ± 0.6 kcal/mol, energy change +50.2 ± 0.7 kcal/mol
- C=S(=O)(O)COC(C)=S: Ea = 72.1 ± 0.6 kcal/mol, energy change +46.9 ± 0.6 kcal/mol
**CSCOC(=S)CCC(C)=O**
- CSCOC1=CCC(C)(O)S1: Ea = 43.5 ± 0.8 kcal/mol, energy change +9.0 ± 0.8 kcal/mol
- CSCOC1(S)CC=C(C)O1: Ea = 47.4 ± 0.8 kcal/mol, energy change +12.6 ± 0.8 kcal/mol
- C=C1CCC(S)(OCSC)O1: Ea = 52.1 ± 0.8 kcal/mol, energy change +13.6 ± 0.8 kcal/mol
- CC(=O)CCC=S.CSC=O: Ea = 63.0 ± 0.8 kcal/mol, energy change +12.5 ± 0.8 kcal/mol
- C=C(O)CCC(=S)OCSC: Ea = 69.9 ± 0.8 kcal/mol, energy change +12.2 ± 0.8 kcal/mol
- CSCOC(=S)C/C=C(/C)O: Ea = 82.3 ± 0.8 kcal/mol, energy change +8.3 ± 0.8 kcal/mol
**C=CCC(=S)OCc1ccc(N)cc1**
- C=CCC(=S)OCC1=CCC(=N)C=C1: Ea = 88.8 ± 1.0 kcal/mol, energy change +27.4 ± 1.0 kcal/mol
**CCCC(=S)OCCC#N**
- CCC=C=S.N#CCCO: Ea = 78.3 ± 0.7 kcal/mol, energy change +33.5 ± 0.7 kcal/mol
- CCCC=S.N#CCC=O: Ea = 84.4 ± 0.7 kcal/mol, energy change +25.9 ± 0.7 kcal/mol
**CS(=O)COC(=S)CC(=O)O**
- C=C(S)OCS(C)=O.O=C=O: Ea = 37.0 ± 0.8 kcal/mol, energy change +7.5 ± 0.8 kcal/mol
- C[S+](O)[CH-]OC(=S)CC(=O)O: Ea = 46.6 ± 0.8 kcal/mol, energy change +28.3 ± 0.8 kcal/mol
- [CH2-][S+](O)COC(=S)CC(=O)O: Ea = 50.3 ± 0.8 kcal/mol, energy change +28.2 ± 0.8 kcal/mol
- C[S+]1[CH-]OC(=S)CC(O)(O)O1: Ea = 54.2 ± 0.8 kcal/mol, energy change +39.1 ± 0.8 kcal/mol
- CS(=O)CO/C(S)=C\C(=O)O: Ea = 56.3 ± 0.8 kcal/mol, energy change +11.6 ± 0.8 kcal/mol
- CS(=O)COC(=S)C=C(O)O: Ea = 66.2 ± 0.8 kcal/mol, energy change +9.7 ± 0.8 kcal/mol
**C#CCOC(=S)CCN**
- C=C=CSC(=O)CCN: Ea = 36.6 ± 0.6 kcal/mol, energy change -16.3 ± 0.6 kcal/mol
- C#CCOC(=C)S.C=N: Ea = 46.8 ± 0.6 kcal/mol, energy change +39.0 ± 0.6 kcal/mol
- C#CCO.NCC=C=S: Ea = 83.0 ± 0.7 kcal/mol, energy change +33.9 ± 0.6 kcal/mol
**COCOC(=S)CC(=O)O**
- C=C(S)OCOC.O=C=O: Ea = 35.0 ± 0.7 kcal/mol, energy change +7.7 ± 0.7 kcal/mol
- COCO/C(S)=C/C(=O)O: Ea = 61.4 ± 0.7 kcal/mol, energy change +9.8 ± 0.7 kcal/mol
- COC=O.O=C(O)CC=S: Ea = 63.4 ± 0.7 kcal/mol, energy change +3.1 ± 0.7 kcal/mol
- COCO.O=C(O)C=C=S: Ea = 71.9 ± 0.7 kcal/mol, energy change +25.9 ± 0.7 kcal/mol
- COCOC(C)=S.O=C=O: Ea = 75.1 ± 0.7 kcal/mol, energy change -9.2 ± 0.7 kcal/mol
- COCOC(=S)C=C=O.O: Ea = 80.7 ± 0.7 kcal/mol, energy change +31.6 ± 0.7 kcal/mol
**CC(=O)CCC(=S)OCC(C)(C)C**
- CC(=O)CCC=S.CC(C)(C)C=O: Ea = 77.0 ± 0.9 kcal/mol, energy change +22.2 ± 0.9 kcal/mol